Calculated start, saddle point and product (gas phase, electronic energies; ±0.8 kcal/mol)

C[C@H]1[C@H](F)C[C@H](Cl)[C@]1(F)CO → C[C@H]1[C@H](F)C=C[C@]1(F)CO.Cl (loss of hydrogen chloride)

Start (Å)
C 1.4 1.2 -1.2
C 0.7 0.4 -0.0
C 0.2 1.3 1.1
F 1.3 1.7 1.9
C -0.8 0.4 1.9
C -1.3 -0.7 0.9
Cl -0.9 -2.3 1.4
C -0.6 -0.3 -0.5
F -1.5 0.6 -1.0
C -0.4 -1.4 -1.5
O 0.7 -2.2 -1.3
H 2.2 1.7 -0.8
H 0.7 1.9 -1.6
H 1.7 0.5 -1.9
H 1.4 -0.3 0.4
H -0.3 2.2 0.8
H -1.6 0.9 2.3
H -0.2 -0.1 2.7
H -2.3 -0.7 0.7
H -0.3 -0.9 -2.5
H -1.3 -2.0 -1.5
H 0.6 -2.8 -0.5

Saddle point (Å), 55.5 kcal/mol above the start
C 1.4 1.3 -1.2
C 0.7 0.5 -0.1
C 0.2 1.3 1.1
F 1.2 1.5 2.0
C -0.9 0.5 1.7
C -1.4 -0.3 0.7
Cl -0.4 -2.5 1.7
C -0.6 -0.2 -0.5
F -1.4 0.7 -1.2
C -0.4 -1.4 -1.4
O 0.7 -2.2 -1.1
H 2.2 1.8 -0.8
H 0.7 2.0 -1.6
H 1.7 0.6 -2.0
H 1.3 -0.3 0.3
H -0.1 2.3 0.8
H -1.5 0.8 2.6
H -0.5 -0.6 2.0
H -2.3 -0.9 0.8
H -0.3 -1.1 -2.4
H -1.3 -2.0 -1.4
H 0.6 -2.6 -0.3

Product (Å), 14.3 kcal/mol from the start
C 1.1 1.6 -1.4
C 0.6 0.7 -0.3
C 0.3 1.4 1.0
F 1.3 1.4 1.9
C -0.9 0.6 1.6
C -1.4 -0.3 0.7
Cl -0.1 -3.1 2.5
C -0.6 -0.1 -0.6
F -1.5 0.6 -1.5
C -0.4 -1.4 -1.4
O 0.5 -2.2 -0.7
H 2.0 2.1 -1.0
H 0.4 2.3 -1.6
H 1.4 1.0 -2.3
H 1.4 -0.0 -0.0
H -0.0 2.4 0.9
H -1.2 0.7 2.6
H 0.0 -1.8 2.4
H -2.2 -0.9 0.8
H 0.1 -1.1 -2.3
H -1.3 -1.9 -1.6
H 0.1 -2.7 0.0

Changing bonds at start, saddle and product (Å; atoms numbered as listed): C5–H18 1.09, 1.25, 2.67; C6–Cl7 1.80, 2.60, 3.60; Cl7–H18 2.66, 1.89, 1.28